Calculated relative energies of isomers, kcal/mol (gas phase, no zero-point energy; best shapes found)

C=CNC1=CCC1 < C/C=C\C1=NC1C < C=C/C=C1/NC1C < C[C@H]1N[C@]12C=CC2 < C[C@H]1N2[C@H]3CC[C@]132
0.0, 4.6 ± 0.5, 10.7 ± 0.5, 13.8 ± 0.5, 33.0 ± 0.5

C=C(C)C=C=C(C)C=N < C=C(C)C#C/C(C)=C\N < CC1=C=C=C(C)C(N)C1
0.0, 0.5 ± 0.7, 39.4 ± 0.7

FCC1C=CCO1 < C=CC(O)/C=C\F < C/C=C\O/C=C\F < C=C[C@H]1OC[C@H]1F < C/C=C\O/C=C/F < C=C=CC(O)CF < C=C[C@H]1O[C@H]1CF < C=C[CH-]/[O+]=C/CF
0.0, 10.7 ± 0.5, 18.0 ± 0.5, 18.9 ± 0.5, 19.0 ± 0.5, 19.5 ± 0.5, 20.3 ± 0.5, 55.5 ± 0.5

CC(=O)C1CC=CC(=O)C1 < C=C(O)C1CC=CC(=O)C1 ≈ CC(=O)C1C=CC=C(O)C1 < C[C@]1(O)[C@H]2C=C[C@@H]1C(=O)C2 < C[C@H]1O[C@@H]2C=C[C@H]1CC2=O
0.0, 10.6 ± 0.4, 10.6 ± 0.4, 11.3 ± 0.4, 14.0 ± 0.4

COC(C)C=C=S < CC=C=CSOC < COC(C)C1=CS1
0.0, 21.9 ± 0.5, 28.5 ± 0.5

CCC1(C)N=C(C)CN1 < CC/C(C)=N/C(C)C=N < C/C=C(/C)N1[C@H](C)[C@H]1N
0.0, 16.4 ± 0.6, 34.0 ± 0.6

O=C1C[C@H]2CC[C@@H]1S2 < O=C1C=CCC(S)C1 < OC1=CC=CC(S)C1 < OC1=CC(S)CC=C1 < O[C@]12C=CC[C@H](C1)S2 < CC(=O)/C=C\CC=S < [OH+]=C1C=CCC([S-])C1 < OC1=C=CCC(S)C1
0.0, 8.4 ± 0.6, 17.4 ± 0.6, 18.8 ± 0.6, 23.6 ± 0.6, 29.7 ± 0.6, 54.3 ± 2.1, 59.7 ± 0.6

CN(O)C(=O)/C(Br)=N\N < C[NH+](O)/C([O-])=C(/Br)N=N < CN([O-])C(=O)/C(Br)=[NH+]\N
0.0, 22.7 ± 0.6, 59.2 ± 2.1

O=C=C/C=C/Cl < O=C1C=CC1Cl < OC1=CC=C1Cl
0.0, 3.3 ± 0.4, 50.8 ± 0.4

C[C@H]1CBN[C@@H]1C < C[C@H]1[BH2-]C=[NH+][C@@H]1C < CC1C(C)[NH+]2[BH2-]C12 < B[C@H]1N[C@H](C)[C@H]1C
0.0, 48.2 ± 0.5, 55.3 ± 0.5, 71.7 ± 0.5